Easiest reactions found, calculated (electronic energies, gas phase; products apart; closed-shell steps only; machine-learned potential)

**CC/C=C/OC[Si](C)(C)C**

| product | barrier (kJ/mol) | reaction energy (kJ/mol) | kind |
|---|---|---|---|
| CC[C@H]1CO[C@@H]1[Si](C)(C)C | 328 ± 9 | +14 ± 3 |  |
| C[Si](C)(C)COCC1CC1 | 354 ± 9 | +44 ± 3 |  |
| C.CC/C=C/OC=[Si](C)C | 410 ± 3 | +217 ± 3 | loss of methane |

* * *

**CCO/C=C/S**

| product | barrier (kJ/mol) | reaction energy (kJ/mol) | kind |
|---|---|---|---|
| C=C.O=CCS | 205 ± 2 | +40 ± 2 | loss of ethylene |
| CCOCC=S | 247 ± 2 | +10 ± 2 | [1,3] hydrogen shift |
| C=C.O/C=C/S | 287 ± 2 | +72 ± 2 | loss of ethylene |
| SCC1CCO1 | 402 ± 2 | +7 ± 2 |  |